Calculated reactions, lowest barriers found (gas phase, electronic energies; reactants and products apart; closed-shell steps only; ±0.6 kcal/mol)

# C=C[Si@@](S)(CC)[C@@H](C)O

| product | barrier (kcal/mol) | reaction energy (kcal/mol) | kind |
|---|---|---|---|
| C=C.CC[Si](=S)C(C)O | 48.3 | 25.0 | loss of ethylene |
| C=C[Si]([S-])(CC)[OH+]CC | 56.5 | -0.6 |  |
| CC[Si@]1([C@@H](C)O)S[C@@H]1C | 56.9 | 5.3 |  |
| CC[Si@]1(S)CCO[C@@H]1C | 63.0 | -8.7 |  |
| C=C[Si](S)(C=C)CC.O | 67.3 | 10.3 | loss of water |
| CC[Si@]1(S)[C@H](C)O[C@@H]1C | 69.9 | 8.1 |  |

# NOC(F)SBr.O=C=C1CC1P

| product | barrier (kcal/mol) | reaction energy (kcal/mol) | kind |
|---|---|---|---|
| O/C(NO[C@@H](F)SBr)=C1\C[C@@H]1P | 33.7 | -14.7 | addition |
| O=C(NO[C@@H](F)SBr)[C@@H]1C[C@@H]1P | 37.4 | -43.8 | addition |

# C[C@@H](O)[C@H](N)OCO

| product | barrier (kcal/mol) | reaction energy (kcal/mol) | kind |
|---|---|---|---|
| C=O.C[C@@H](O)[C@H](N)O | 51.8 | 18.1 | loss of formaldehyde |
| CC(O)C=N.OCO | 55.5 | 17.3 |  |
| C/C(O)=C\OCO.N | 86.0 | 24.9 | loss of ammonia |
| CCC(N)(O)OCO | 98.4 | -3.7 |  |
| C.NC(C=O)OCO | 100.0 | 17.4 | loss of methane |

# C/C=N/C1(P)ONC(=O)O1

| product | barrier (kcal/mol) | reaction energy (kcal/mol) | kind |
|---|---|---|---|
| C/C=N/C(=P)ONC(=O)O | 43.7 | 4.2 |  |
| C/C=N/C(=P)OC(=O)NO | 47.6 | 10.0 |  |
| C/C=N/C1(P)ON=C(O)O1 | 59.5 | 10.1 | [1,3] hydrogen shift |

# CC(=S)P(C)C.NP(F)C=C=O

| product | barrier (kcal/mol) | reaction energy (kcal/mol) | kind |
|---|---|---|---|
| C=C(SC(=O)CP(N)F)P(C)C | 31.7 | -22.6 | addition |
| CC(SOC#CP(N)F)P(C)C | 47.1 | 33.1 | addition |

# C/C=N\BC(C)C

| product | barrier (kcal/mol) | reaction energy (kcal/mol) | kind |
|---|---|---|---|
| B=NCC.C=CC | 49.7 | 26.5 | loss of propene |